Computed reactions and their energies (electronic energies, gas phase; products apart; ±0.03 eV)

# CCNC(O)(O)CCF

| product | reaction energy (eV) |
|---|---|
| CCN.O=C(O)CCF | 0.06 |
| CCNC(=O)CCF.O | -0.23 |
| CC/N=C(\O)CCF.O | 0.49 |
| CCN/C(O)=C/CF.O | 0.84 |